Isomers, calculated energies in kcal/mol (electronic energies, gas phase; best shapes found; ±0.6 kcal/mol)

| isomer | energy |
|---|---|
| O=C1C2=NCC1CC=C2 | 0 |
| N=CC1CCC#CC1=O | 13 |
| C#CC(=C=O)NCC=C | 21 |
| O=C1C2=C=CCC1CN2 | 22 |
| O[C@@]12C3=C1NC[C@@H]2C=C3 | 43 |

| isomer | energy |
|---|---|
| COC(S)=C=NCPC | 0 |
| COC1[C]N(S)CP1C | 12 |
| COC=C=[N+]([S-])CPC | 26 |
| COC#CN(S)CPC | 30 |

| isomer | energy |
|---|---|
| C=C[C-](C=C)OP(C)C | 0 |
| C=CC([O-])(C=C)P(C)C | 4 |
| C=CO[C-](C=C)P(C)C | 18 |
| C=CC(O)(C=C)P([CH2-])C | 19 |
| [CH-]=CC(O)(C=C)P(C)C | 27 |
| C=CC1(P(C)C)[CH-]CO1 | 49 |

| isomer | energy |
|---|---|
| O[C@@H]1CCC[C@H]1Cl | 0 |
| CCCC(Cl)C=O | 8 |
| CCC/C(Cl)=C\O | 16 |
| C[C@@H]1C[C@@H](Cl)[C@@H]1O | 18 |

| isomer | energy |
|---|---|
| CC1=NC/1=C(\S)C(=O)F | 0 |
| CC1N=C1C(=S)C(=O)F | 7 |
| CC1=C(C(=S)C(=O)F)N1 | 25 |

| isomer | energy |
|---|---|
| CC(C)(C)[CH-]C#N | 0 |
| [CH2-]C(C)(C)CC#N | 26 |
| CC(C)(C)C#C[NH-] | 29 |
| [CH2-]C(C)(C)C=C=N | 59 |

| isomer | energy |
|---|---|
| CN=C=C=CCC(=O)C(=N)N | 0 |
| CN1C#CCCC(=O)C(=N)N1 | 31 |
| C=NNC1(N)C#CCCC1=O | 43 |
| CN1NC2(N)C(=O)CC=C=C12 | 47 |

| isomer | energy |
|---|---|
| CC(C)(C)CC(O)COP(=O)(O)O | 0 |
| CC(C)(C)CC1COP(O)(O)(O)O1 | 8 |
| CC(C)(C)CC1(O)COP1(O)(O)O | 41 |

| isomer | energy |
|---|---|
| N#CCC[O-] | 0 |
| N#C[CH-]CO | 1 |
| N#CC[CH-]O | 34 |
| N=C=CC[O-] | 36 |

| isomer | energy |
|---|---|
| CC1=C(C)[C@H]([C@](C)(O)F)CB1 | 0 |
| C=C1BC[C@@H]([C@H](C)O)[C@@]1(C)F | 18 |
| BC(=C)[C@](C)(F)C(=C)[C@H](C)O | 45 |